Computed barriers and reaction energies (electronic energies, gas phase; relative to separate molecules; products apart, ions in contact; closed-shell steps only; from a machine-learned potential)

reactant: CC1=C[CH2:1][CH2:2][N:3](C(C)F)[O:4]1
product: CC(C=[CH2:1])=[O:4].CC(F)[N:3]=[CH2:2]
bonds: broken C1–C2, N3–O4
reaction energy: -0.31 ± 0.03 eV
barrier: 1.21 ± 0.09 eV


reactant: O=C(F)O[CH:4]=[O:3].O=[C:1]1C(Br)C=[N:2]1
product: O=C(F)O[C@H:4]1[N:2]=C[C@H](Br)[C:1](=O)[O:3]1
bonds: broken C1–N2; formed C1–O3, N2–C4
reaction energy: -1.66 ± 0.04 eV
barrier: 1.96 ± 0.04 eV

reactant: O=CO[C:3](F)=[O:4].O=[C:1]1C(Br)C=[N:2]1
product: O=CO[C@:3]1(F)[N:2]=C[C@H](Br)[C:1](=O)[O:4]1
bonds: broken C1–N2; formed C1–O4, N2–C3
reaction energy: -1.31 ± 0.04 eV
barrier: 2.29 ± 0.04 eV


reactant: O=[C:3]([CH2:2]/C=[CH:1]/C=[OH+])[OH:4]
product: O=[C:3]=[O:4].[OH+]=C[CH2:1]C=[CH2:2]
bonds: broken C2–C3, O4–H5; formed C1–H5
reaction energy: 0.22 ± 0.02 eV
barrier: 1.73 ± 0.01 eV

reactant: OC(C/[CH:1]=C/C=[OH+:2])=[O:3]
product: [OH+]=C(C/[CH:1]=C/C=[O:2])[OH:3]
bonds: broken C1–H4, O2–H5; formed C1–H5, O3–H4
reaction energy: 0.44 ± 0.02 eV
barrier: 2.00 ± 0.01 eV

reactant: O=[C:2]([CH2:1]/C=C/C=[OH+])[OH:3]
product: [O+]#[C:2]/[CH:1]=C/C=C/O.[OH2:3]
bonds: broken C1–H4, C2–O3; formed O3–H4
reaction energy: 0.29 ± 0.01 eV
barrier: 2.41 ± 0.01 eV

reactant: O=[C:2](C/C=C/[CH:1]=[OH+])[OH:3]
product: [O+]#[C:2]C/C=C/[CH:1](O)[OH:3]
bonds: broken C2–O3; formed C1–O3
reaction energy: 1.13 ± 0.01 eV
barrier: 2.66 ± 0.02 eV


reactant: CCC(=[S:3])[CH2:4]P.Cc1no[c:1](=[O:2])c(=O)s1
product: CC/C([S:3][C:1]1([OH:2])ON=C(C)SC1=O)=[CH:4]/P
bonds: broken C4–H5; formed C1–S3, O2–H5
reaction energy: -0.32 ± 0.05 eV
barrier: 0.85 ± 0.05 eV

reactant: CCC(=S)C[PH2:3].C[c:1]1sc(=O)c(=O)o[n:2]1
product: CCC(=S)C[PH:3][C:1]1(C)SC(=O)C(=O)O[NH:2]1
bonds: broken P3–H4; formed C1–P3, N2–H4
reaction energy: -0.65 ± 0.05 eV
barrier: 2.12 ± 0.05 eV


reactant: CC([O:3][N:2]=[CH2:1])=[CH2:4]
product: CC(=[O:3])[CH3:4].[CH:1]#[N:2]
bonds: broken C1–H5, N2–O3; formed C4–H5
reaction energy: -1.68 ± 0.02 eV
barrier: 1.14 ± 0.02 eV

reactant: O(C(=[CH2:3])[CH3:4])[N:2]=[CH2:1]
product: O1C(=[CH2:4])[CH2:3][CH2:1][NH:2]1
bonds: broken C4–H5; formed C1–C3, N2–H5
reaction energy: -0.23 ± 0.02 eV
barrier: 3.16 ± 0.09 eV

reactant: C=[C:3]([O:2]N=[CH2:1])[CH3:4]
product: C=[C:3]=[CH2:4].N([CH3:1])=[O:2]
bonds: broken O2–C3, C4–H5; formed C1–H5
reaction energy: 1.98 ± 0.02 eV
barrier: 3.34 ± 0.02 eV


reactant: COC(=O)CP[CH:1]1[CH2:2][CH2:3][CH2:4]1
product: COC(=O)CP[CH:1]=[CH2:4].[CH2:2]=[CH2:3]
bonds: broken C1–C2, C3–C4
reaction energy: 1.06 ± 0.03 eV
barrier: 2.81 ± 0.09 eV

reactant: COC(=O)C[PH:1][CH:2]1CC[CH2:3]1
product: COC(=O)C/[P:1]=[CH:2]/CC[CH3:3]
bonds: broken P1–H4, C2–C3; formed C3–H4
reaction energy: -0.23 ± 0.03 eV
barrier: 2.88 ± 0.09 eV

reactant: COC(=O)[CH2:1]P[CH:2]1CC[CH2:3]1
product: COC(=O)[CH:1]=[PH]=[CH:2]CC[CH3:3]
bonds: broken C1–H4, C2–C3; formed C3–H4
reaction energy: 1.07 ± 0.03 eV
barrier: 3.53 ± 0.03 eV


reactant: C[C@H]([C@](C)(F)C/[CH:2]=[CH:1]/C)[NH2:3]
product: C[C@@H]1[C@](C)(F)C[C@@H:2]([CH2:1]C)[NH:3]1
bonds: broken N3–H4; formed C1–H4, C2–N3
reaction energy: -0.54 ± 0.03 eV
barrier: 2.55 ± 0.03 eV

reactant: C/C=C/[CH2:1][C@:2](C)([C@@H](C)N)[F:3]
product: C/C=C/[CH:1]=[C:2](\C)C(C)N.[FH:3]
bonds: broken C1–H4, C2–F3; formed F3–H4
reaction energy: 0.55 ± 0.03 eV
barrier: 2.58 ± 0.03 eV

reactant: C/C=C/C[C@@:1](C)([F:2])[C@@H:3](C)N
product: C/C=C/C/[C:1](C)=[C:3](\C)N.[FH:2]
bonds: broken C1–F2, C3–H4; formed F2–H4
reaction energy: 0.58 ± 0.03 eV
barrier: 2.71 ± 0.03 eV

reactant: C/C=C/C[C@@](C)(F)[C@@H:1]([CH3:2])[NH2:3]
product: C/C=C/CC(C)(F)[CH:1]=[NH:3].[CH4:2]
bonds: broken C1–C2, N3–H4; formed C2–H4
reaction energy: 0.77 ± 0.03 eV
barrier: 3.83 ± 0.09 eV

reactant: C[C@@H](N)[C@](F)(C/[CH:2]=[CH:1]/C)[CH3:3]
product: C[C@@H](N)[C@]1(F)C[CH2:2][C@H:1](C)[CH2:3]1
bonds: broken C3–H4; formed C1–C3, C2–H4
reaction energy: -0.65 ± 0.03 eV
barrier: 4.62 ± 0.03 eV


reactant: CC[N:1](N=[C:2]=O)S[SH:3]
product: CC[NH+:1]1N=[C:2]([O-])[S:3]S1
bonds: broken S3–H4; formed N1–H4, C2–S3
reaction energy: 0.33 ± 0.03 eV
barrier: 1.38 ± 0.02 eV

reactant: CC[N:1](S[SH:3])[N:2]=C=O
product: CC[N:1]=S=[S:3].O=C=[NH:2]
bonds: broken N1–N2, S3–H4; formed N2–H4
reaction energy: -0.44 ± 0.03 eV
barrier: 1.45 ± 0.02 eV

reactant: C[CH2:1][N:2](SS)[N:3]=C=[O:4]
product: C(#[N:3])[OH:4].C/[CH:1]=[N:2]/SS
bonds: broken C1–H5, N2–N3; formed O4–H5
reaction energy: 0.35 ± 0.02 eV
barrier: 1.87 ± 0.02 eV

reactant: CCN(N=[C:1]=[O:2])S[SH:3]
product: CCN1N=[C:1]([OH:2])[S:3]S1
bonds: broken S3–H4; formed C1–S3, O2–H4
reaction energy: 0.03 ± 0.02 eV
barrier: 2.19 ± 0.02 eV

reactant: O=[C:4]=N[N:3](SS)[CH2:2][CH3:1]
product: O=[CH:4]/N=[N:3]\SS.[CH2:1]=[CH2:2]
bonds: broken C1–H5, C2–N3; formed C4–H5
reaction energy: 1.66 ± 0.02 eV
barrier: 2.77 ± 0.02 eV